Computed reactions, easiest found (electronic energies, gas phase; products apart; from a machine-learned potential, ±3 kJ/mol)

CC1=CC(N=C=C=O)N1

| product | barrier (kJ/mol) | reaction energy (kJ/mol) |
|---|---|---|
| CC1(C(=O)C#N)C=CN1 | 55 | -181 |
| CC(=N)/C=C/N=C=C=O | 98 | -88 |
| CC1=CC=N1.N#CC=O | 139 | 57 |